Retro-[4+2] cycloaddition, calculated reaction energy and barrier (gas phase, no zero-point energy; products apart)

(reaction energy, barrier; kcal/mol)
NC1=C=N/C(=C\O)OC1>>C=C(N)C#N.O=C=CO  -16.2 ± 0.7  19.0 ± 0.6
SC1=NOC=CC1NCCl>>N#CS.O=C/C=C/NCCl  -20.4 ± 0.7  27.4 ± 0.7
OC1(O)OCN=NS1>>C=NN=S.O=C(O)O  12.3 ± 0.6  30.6 ± 0.6
CC=C=NC1(O)CN=C=NC1>>C=C(O)N=C=CC.C=NC#N  -1.8 ± 0.8  35.2 ± 0.8
CC1=C=C(C)OC(C)C1>>C=C(C)C#CC.CC=O  2.9 ± 0.4  35.2 ± 0.4
CC1=NSC(=S)OC1C>>C/C=C(\C)N=S.O=C=S  14.3 ± 2.1  36.2 ± 0.6
CCOC1(F)CNOC=N1>>C=N.CCO/C(F)=N\C=O  -5.6 ± 0.7  36.3 ± 0.7
CC#CC1=C(ON)SNSC1>>C=C(C#CC)C(=S)ON.N=S  32.9 ± 2.1  38.2 ± 0.8
NC1=C=N/C(=C\O)OC1>>C=O.NC#CN=C=CO  35.9 ± 0.7  50.5 ± 0.7
CC1=C(CF)NCNC1>>C=C(C)C(=N)CF.C=N  30.4 ± 0.6  53.4 ± 0.7